Computed activation energies (gas phase, electronic energies; closed-shell steps only)

Start: C=C(O)/N=C(/Cl)CC(C)N
1. C=C=O.CC(N)CC(=N)Cl; activation energy 43.5 ± 0.7 kcal/mol
2. C=C(O)NC(=C)Cl.CC=N; activation energy 46.2 ± 0.7 kcal/mol
3. CC(=O)/N=C(/Cl)CC(C)N; activation energy 52.2 ± 0.7 kcal/mol
4. C=C=N/C(Cl)=C/C(C)N.O; activation energy 62.6 ± 0.7 kcal/mol
5. C=CC/C(Cl)=N\C(=C)O.N; activation energy 71.3 ± 0.7 kcal/mol
6. C[C@H]1C[C@H](Cl)N=C(O)CN1; activation energy 82.2 ± 0.7 kcal/mol

* * *

Start: CC/N=C(\C=C=N)SC(C)O
1. CC=O.CCNC(=S)C=C=N; activation energy 13.4 ± 0.8 kcal/mol
2. CC/N=C(\CC#N)SC(C)O; activation energy 46.5 ± 0.8 kcal/mol
3. CC/N=C1\CC(=N)OC(C)S1; activation energy 55.5 ± 0.8 kcal/mol
4. C.C=NC(=C=C=N)SC(C)O; activation energy 85.7 ± 0.8 kcal/mol

* * *

Start: CSC#CSC1OCCO1
1. CSC(=C=S)C1OCCO1; activation energy 34.6 ± 0.7 kcal/mol
2. CSC(=C=S)CCOC=O; activation energy 56.1 ± 2.1 kcal/mol
3. CSC#COCCOC=S; activation energy 66.3 ± 0.7 kcal/mol
4. CC=O.CSC#CSC=O; activation energy 80.3 ± 0.7 kcal/mol

* * *

Start: CO[C@](C)([C@H](C)O)N(C)O
1. C=N[C@](C)(OC)[C@H](C)O.O; activation energy 60.0 ± 0.7 kcal/mol

* * *

Start: N#CC[C@H]1C[C@@H]1O
1. N#C/C=C\CCO; activation energy 66.2 ± 0.5 kcal/mol
2. N#CCC/C=C/O; activation energy 71.7 ± 2.1 kcal/mol
3. CC(C=O)CC#N; activation energy 72.4 ± 0.5 kcal/mol
4. N#CCC1C=C1.O; activation energy 83.7 ± 0.5 kcal/mol
5. C=C=N.OC1C=C1; activation energy 85.8 ± 0.5 kcal/mol
6. C=C=N.OC1=CC1; activation energy 91.6 ± 0.5 kcal/mol

* * *

Start: C=C=C(Br)C(=C)/C=C\C
1. C=C1CC(/C=C\C)=C1Br; activation energy 31.8 ± 0.6 kcal/mol
2. C=CC1CC=C(Br)C1=C; activation energy 78.2 ± 2.1 kcal/mol

* * *

Start: CC(SN)C(C)(C)CF
1. CC(CC(C)(C)F)SN; activation energy 84.2 ± 0.6 kcal/mol
2. C=C(C)C(C)SN.CF; activation energy 89.8 ± 2.1 kcal/mol
3. CC1(C)CCC1SN.F; activation energy 91.2 ± 0.6 kcal/mol

* * *

Start: C[C@]12CN[C@H](C1)P2O
1. CC1(PO)CC=NC1; activation energy 50.6 ± 0.6 kcal/mol
2. CC1(PO)C=CNC1; activation energy 51.2 ± 0.6 kcal/mol
3. CC1CC2[NH+](C1)P2[O-]; activation energy 67.9 ± 0.7 kcal/mol